Isomers, calculated energies in kcal/mol (gas phase, electronic energies; best shapes found; machine-learned potential, ±0.9 kcal/mol)

CO/C(CC(C)=O)=N/CS(C)(=O)=O < C=C(O)C/C(=N\CS(C)(=O)=O)OC < CO/C(CC(C)=O)=N/C=S(C)(=O)O < COC1=NC=S(C)(=O)OC(C)(O)C1 < C=S(=O)(O)C/N=C(\CC(C)=O)OC
0.0, 11.8, 46.9, 47.9, 49.8

NC(=O)[C@@]1(N)CC[C@@H](O)O1 < N[C@]1(O)O[C@@H]2CC[C@@]1(N)O2 < N=C1CC[C@H](O)O[C@]1(N)O < CC[C@@H]1OC(=N)[C@@](N)(O)O1
0.0, 10.9, 17.1, 17.3